Loss of methylamine, calculated reaction energy (electronic energies, gas phase; products apart; closed-shell steps only; machine-learned potential, ±0.02 eV)

reaction energy in eV
CNNCC=C=O → CN.N=CC=C=O: -0.50
CNC(=O)SCSC → CN.O=C1CSCS1: 0.76
CNN(C)C(C)(N)F → C=NC(C)(N)F.CN: -0.19
C=CC(N)(CN)C(Cl)=C=N → C=CC(=N)C(Cl)=C=N.CN: 0.83
CC(=N)C(C)(N)CN → CC(=N)C(C)=N.CN: 0.75